Computed activation energies (gas phase, no zero-point energy; relative to separate molecules; closed-shell steps only; machine-learned potential)

reactant: C#CC1=C(C)OO1.O=CON1CN1
product: C[C@]12OOC1=C=CO[C@@H]2ON1CN1
barrier: 42.8 ± 0.9 kcal/mol

reactant: C#CC1=C(C)OO1.O=CON1CN1
product: C=C=C1OOC1(C)N1CN1OC=O
barrier: 51.3 ± 0.9 kcal/mol

* * *

reactant: C=CN(C)C#CC(C)Br
product: Br.C=CC#CN(C)C=C
barrier: 38.5 ± 0.6 kcal/mol

reactant: C=CN(C)C#CC(C)Br
product: C/C=[N+](/C)[C-]=C=C(C)Br
barrier: 60.8 ± 0.7 kcal/mol

reactant: C=CN(C)C#CC(C)Br
product: C#C.CN=C=CC(C)Br
barrier: 64.5 ± 0.7 kcal/mol

reactant: C=CN(C)C#CC(C)Br
product: [CH-]=C[NH+](C)C#CC(C)Br
barrier: 80.4 ± 0.6 kcal/mol

reactant: C=CN(C)C#CC(C)Br
product: C=CC(=C=NC)C(C)Br
barrier: 87.1 ± 0.6 kcal/mol

* * *

reactant: C=C1CC1C#N.ONCN1CN1
product: C=C1CC1C(=N)N1CN1CNO
barrier: 56.0 ± 0.9 kcal/mol

* * *

reactant: CCC(=[NH2+])[BH2-]S
product: CCC(N)BS
barrier: 10.4 ± 0.4 kcal/mol

reactant: CCC(=[NH2+])[BH2-]S
product: CCC1([NH3+])[BH2-]S1
barrier: 35.3 ± 0.4 kcal/mol

reactant: CCC(=[NH2+])[BH2-]S
product: C/C=C(\N)[BH2-][SH2+]
barrier: 37.4 ± 0.4 kcal/mol

reactant: CCC(=[NH2+])[BH2-]S
product: CCC(=[NH2+])B[S-].[H][H]
barrier: 42.6 ± 0.4 kcal/mol

reactant: CCC(=[NH2+])[BH2-]S
product: CCC(=N)[BH2-][SH2+]
barrier: 56.0 ± 0.4 kcal/mol

* * *

reactant: C=C(C(N)=O)[SiH](C)C(C)=O
product: C=C1O[C@](N)(O)C(=C)[Si@@H]1C
barrier: 46.3 ± 0.7 kcal/mol

reactant: C=C(C(N)=O)[SiH](C)C(C)=O
product: C=C(C(=N)O)[SiH](C)C(C)=O
barrier: 47.1 ± 0.7 kcal/mol

reactant: C=C(C(N)=O)[SiH](C)C(C)=O
product: C=C(C(=[NH2+])O)/[Si](C)=C(/C)[O-]
barrier: 48.8 ± 0.7 kcal/mol

reactant: C=C(C(N)=O)[SiH](C)C(C)=O
product: C=C1C(=N)O[C@](C)(O)[Si@H]1C
barrier: 48.9 ± 0.7 kcal/mol

reactant: C=C(C(N)=O)[SiH](C)C(C)=O
product: C=C1C(=N)O[C@](C)(O)[Si@@H]1C
barrier: 50.0 ± 0.7 kcal/mol

reactant: C=C(C(N)=O)[SiH](C)C(C)=O
product: C=C(O)[SiH](C)C(=C)C(N)=O
barrier: 66.8 ± 0.7 kcal/mol

reactant: C=C(C(N)=O)[SiH](C)C(C)=O
product: CC(=O)/[Si](C)=C(\C)C(N)=O
barrier: 67.3 ± 0.7 kcal/mol

reactant: C=C(C(N)=O)[SiH](C)C(C)=O
product: C=C[SiH](C)C(C)=O.N=C=O
barrier: 80.5 ± 0.7 kcal/mol

* * *

reactant: CC1PC2=C1PC2
product: C/C=C1\PCC1=P
barrier: 20.6 ± 0.5 kcal/mol

reactant: CC1PC2=C1PC2
product: C=C1PC(C)C1=P
barrier: 23.1 ± 0.5 kcal/mol

reactant: CC1PC2=C1PC2
product: C[C@H]1P[C@]23CP2[C@H]13
barrier: 45.4 ± 0.6 kcal/mol

reactant: CC1PC2=C1PC2
product: C[C@H]1P2[C@H]3CP[C@]132
barrier: 46.1 ± 0.6 kcal/mol